Computed reactions, easiest found (electronic energies, gas phase; relative to separate molecules; closed-shell steps only)

N=CCC(N)=O.NC(O)C(F)=S
1. N=C/C=C(/N)OS[C@H](F)[C@@H](N)O; activation energy 2.10 ± 0.04 eV, ΔE = 0.98 ± 0.04 eV

---

CC[C@]1(C)N[C@@]1(F)[SiH2]Cl
1. CCC(C)/N=C(/F)[SiH2]Cl; activation energy 2.63 ± 0.03 eV, ΔE = -0.57 ± 0.03 eV
2. CC/C(C)=N\C(F)[SiH2]Cl; activation energy 3.19 ± 0.03 eV, ΔE = -0.38 ± 0.03 eV

---

C=C(SC)C(C)/C(C)=N/C
1. C=N[C@]1(C)[C@@H](C)[C@@]1(C)SC; activation energy 2.51 ± 0.03 eV, ΔE = 0.44 ± 0.03 eV
2. C=N[C@]1(C)[C@H](C)[C@@]1(C)SC; activation energy 2.52 ± 0.03 eV, ΔE = 0.46 ± 0.03 eV
3. C=C1[C@H](C)[C@@H](SC)CN1C; activation energy 3.28 ± 0.09 eV, ΔE = -0.40 ± 0.03 eV